Ring closure (ring of 4), calculated reaction energy and barrier (electronic energies, gas phase; closed-shell steps only)

(reaction energy, barrier; kcal/mol)
BC/C=C(\C=C)C(=C)N=N>>BCC1CC=C1C(=C)N=N  9.2 ± 0.7  54.0 ± 0.7
FC1=C(N=S)CC1>>FC12CCC1=NS2  7.3 ± 2.1  32.0 ± 2.1
C=C(S)/C(C)=C(/N)OCCN>>CC1=C(S)CC1(N)OCCN  4.3 ± 0.8  34.3 ± 0.8
CC/C(F)=C(/C)C=N>>CCC1(F)NC=C1C  16.1 ± 0.6  51.4 ± 0.6
C=NC(=C)C(F)(Cl)Cl>>FC(Cl)(Cl)C1=NCC1  3.1 ± 0.6  39.2 ± 0.6
C/C(N)=C/C=C=O>>CC1(N)C=CC1=O  6.1 ± 0.5  41.4 ± 0.5
C=C=C1CC(F)C1=S>>C=C1SC2=C1CC2F  19.7 ± 0.6  42.6 ± 0.6
C#CS/C(=C/C=O)N=O>>C#CSC1=NOC1C=O  -3.0 ± 0.6  29.7 ± 0.6
C#CN(NC)C(C)C>>CC(C)N1[C-]=C[NH+]1C  46.3 ± 0.6  56.8 ± 0.6
C=N/C(CO)=C(/O)Br>>OCC1=NCC1(O)Br  -1.3 ± 0.6  41.0 ± 0.6
C=C(C)C(=C)COO>>CC1=C(COO)CC1  7.1 ± 0.3  44.2 ± 0.3
C=C(C=O)C(N)CC>>CCC1[NH2+]C/C1=C/[O-]  51.4 ± 0.6  57.6 ± 0.6